Isomers by computed energy, kcal/mol (electronic energies, gas phase; best shapes found; ±0.6 kcal/mol)

| isomer | energy |
|---|---|
| CS(=O)(=O)[C@@H]1C[C@H]1CCl | 0.0 |
| CS1(=O)=CC(CCl)CO1 | 35.5 |
| CS1(=O)=CCC(CCl)O1 | 35.6 |
| C=C(C=S(C)(=O)O)CCl | 37.2 |
| C=S(=O)(O)C1CC1CCl | 48.2 |
| CS(=O)(O)=C1CC1CCl | 55.2 |

| isomer | energy |
|---|---|
| NC1CCC=C[SiH2]1 | 0.0 |
| C=C1CCC([SiH3])N1 | 9.4 |
| C#CCCC(N)[SiH3] | 39.9 |
| [CH-]=C1CCC([SiH3])[NH2+]1 | 79.1 |
| C#CCCC([NH3+])[SiH2-] | 81.7 |

| isomer | energy |
|---|---|
| CC1=C(N)CCC(C)O1 | 0.0 |
| CC1=C(N)[C@@H](C)[C@@H](C)O1 | 2.7 |
| C=CC(N)(CC)C(C)=O | 6.7 |
| C=C/C(N)=C(/C)OCC | 23.3 |

| isomer | energy |
|---|---|
| NCCC(=O)O | 0.0 |
| NCC=C(O)O | 20.9 |
| OC1(O)CCN1 | 27.4 |
| C=C(O)OCN | 30.0 |

| isomer | energy |
|---|---|
| CC1CC(O)=C(CN)O1 | 0.0 |
| C=CCC(O)C(=O)CN | 4.2 |
| CC1C=C(O)[C-](CN)[OH+]1 | 66.3 |

| isomer | energy |
|---|---|
| C/C(=C/C(C)C)S(C)(=O)=O | 0.0 |
| CC(C)[C@@H]1C[C@H]1S(C)(=O)=O | 2.7 |
| CC(C)C1C=S(C)(=O)OC1 | 39.5 |
| CC(C)C1CC1=S(C)(=O)O | 59.1 |